[1,2] shift of a group: 6 computed examples (electronic energies, gas phase; closed-shell steps only; from a machine-learned potential)

barrier, reaction energy in kJ/mol
N#CCC#N → [C-]#[N+]CC#N: 265 ± 1, +101 ± 1
CSC#CCF → C=C(F)[C]SC: 274 ± 2, +92 ± 2
C=C(N)C(=O)O → N[C]CC(=O)O: 274 ± 2, +156 ± 2
CC[C@]1(Cl)OCON[C@H]1N → CCC1(Cl)OC[NH+]([O-])C1N: 288 ± 9, +78 ± 3
C[N+](=O)/C=C(\N)[O-] → CO/N=C\C(N)=O: 313 ± 2, +18 ± 2
C=C=C1OCCCO1 → C=C1[C]OCCCO1: 324 ± 1, +124 ± 1